Lowest calculated barriers found (gas phase, electronic energies; products apart; ±0.8 kcal/mol)

NC(=O)c1ccc(B(O)O)o1

| product | barrier (kcal/mol) | reaction energy (kcal/mol) | kind |
|---|---|---|---|
| N=C(O)c1ccc(B(O)O)o1 | 49.8 | 10.4 | [1,3] hydrogen shift |
| N=C=O.OB(O)c1ccco1 | 76.1 | 15.6 | loss of isocyanic acid |